[1,2] hydrogen shift, calculated barrier and reaction energy (gas phase, no zero-point energy; closed-shell steps only)

(barrier, reaction energy; eV)
C=C=CF | C=C[C]F | 2.77 ± 0.01 | 1.53 ± 0.01
C=NC(=C)F | [CH]NC(=C)F | 3.79 ± 0.02 | 1.81 ± 0.02
C=C=CP(C)C | C=CC#P(C)C | 2.62 ± 0.02 | 1.64 ± 0.02
O=C=C=C1N=NCO1 | [O-]C#Cc1n[nH+]co1 | 2.22 ± 0.02 | 0.04 ± 0.03
OC1=CNC1=C=S | OC1=C[N-]C1C#[S+] | 2.75 ± 0.02 | 1.26 ± 0.09
C=C=CCl | C=C[C]Cl | 2.75 ± 0.01 | 1.76 ± 0.09
C=C=CN(C)C | C=C[C]N(C)C | 2.32 ± 0.02 | 0.71 ± 0.02
Cc1ccc(C=C=CS)cc1 | Cc1ccc(/C=C\[C]S)cc1 | 2.43 ± 0.03 | 1.25 ± 0.03
C=C(F)C1CC=NC1 | C=C(F)C1C[C]NC1 | 3.42 ± 0.02 | 1.44 ± 0.02
FC(F)(F)OC=C=Cc1ccc(C(F)(F)F)cc1 | FC(F)(F)O[C]/C=C\c1ccc(C(F)(F)F)cc1 | 2.57 ± 0.05 | 1.31 ± 0.05